Addition, calculated barrier and reaction energy (gas phase, no zero-point energy; relative to separate molecules; closed-shell steps only)

(barrier, reaction energy; eV)
Cl.N#Cc1ccccn1 | N#CC1=CC(Cl)CC=N1 | 2.34 ± 0.03 | 0.62 ± 0.03
C=CC=C.CC#Cc1ccccn1 | C=CC(=C)C1C=CCN=C1C#CC | 2.68 ± 0.04 | 0.40 ± 0.04
Clc1ccccn1.c1ccoc1 | ClC1=NCC=CC1c1ccco1 | 2.37 ± 0.04 | 0.21 ± 0.04
Brc1ccccn1.O=[O+][O-] | OOOc1cccc(Br)n1 | 1.33 ± 0.09 | -2.24 ± 0.03
CC1CC1=N.O=C(O)C#CO | C[C@H]1C[C@@]1(N)C(=C=O)C(=O)O | -0.41 ± 0.03 | -3.13 ± 0.03
Clc1ccccn1.c1c[nH]cn1 | ClC1=NC(c2ncc[nH]2)C=CC1 | 2.39 ± 0.04 | 0.02 ± 0.04
c1c[nH]cn1.c1ccncc1 | C1=CC(c2ncc[nH]2)N=CC1 | 2.31 ± 0.04 | 0.17 ± 0.03
O=COO.c1ccncc1 | O=C(OO)C1C=CCN=C1 | 2.41 ± 0.03 | 0.29 ± 0.03
CCO.CP(C)c1ccccn1 | CCO[C@H]1C=CC=N[C@@H]1P(C)C | 2.89 ± 0.04 | 0.74 ± 0.04
Cl.Clc1ccccn1 | ClC1(Cl)CC=CC=N1 | 2.36 ± 0.03 | 0.78 ± 0.02